Easiest reactions found, calculated (gas phase, electronic energies; reactants and products apart)

**C/C(O)=N/N.O=NCC#CO**
  CC(=O)N(N)/C(=C/O)CN=O   reaction energy -49.2 ± 0.8 kcal/mol, Ea = 36.3 ± 0.8 kcal/mol
**C/C=C(/OCC)C(Cl)=C(C)C**
  C=C/C(OCC)=C(/Cl)C(C)C   reaction energy 3.4 ± 0.8 kcal/mol, Ea = 43.6 ± 0.8 kcal/mol
  C=CC(=C=C(C)C)OCC.Cl   reaction energy 29.3 ± 0.8 kcal/mol, Ea = 60.6 ± 0.8 kcal/mol
  CCC(C)C(=O)C(Cl)=C(C)C   reaction energy -18.1 ± 0.8 kcal/mol, Ea = 74.0 ± 2.1 kcal/mol